Isomers, calculated energies in kJ/mol (gas phase, no zero-point energy; best shapes found; machine-learned potential)

C=CC(=C=O)C(N)Cl < NC(Cl)C1=CCC1=O < N/C(Cl)=C1\[C@H]2C[C@@]12O < NC(Cl)C1=CC=C1O < O[C@]12CC=C1[C@H](Cl)N2
0, 1 ± 2, 192 ± 2, 201 ± 2, 217 ± 2

C=C1C(N)CSN1CO < C=C1C(N)CSCN1O < C=[S+]CC(N)C(=C)N[O-]
0, 86 ± 3, 297 ± 9

CPC(C)=C=O < C/P=C(/C)C=O < C=C(C=O)PC < CC1C(=O)P1C < CC1=P(C)=C1O
0, 6 ± 2, 12 ± 2, 49 ± 2, 92 ± 2

CC=C=C(C=C=O)CNC < C#COC(C)C#CCNC < C=[C-]/[O+]=C(/C)C#CCNC
0, 191 ± 3, 322 ± 9

C=CC(=O)C#CC(=O)F < O=C(F)C#C[C@]12C[C@H]1O2 < OC(F)=C=C1[C@]23C[C@]12O3
0, 226 ± 3, 412 ± 3

NOCC(C=O)CS < NOCC1(CO)CS1 < NO/C=C(/CO)CS < NOC/C(=C/S)CO
0, 17 ± 2, 30 ± 2, 37 ± 2

CBSCCB(O)O < C[BH2-]/[S+]=C\CB(O)O < C[BH2-][S+]1CC1B(O)O < C[BH2-][SH+]CC1OB1O
0, 131 ± 2, 135 ± 2, 298 ± 2

C=C(C)CC(=O)OC(C)CO < C/C=C/CC(=O)OC(C)CO < C=CCCC(=O)OC(C)CO < CC(CO)OC(=O)CC1CC1 < CC(CO)O/C(O)=C/C1CC1
0, 7 ± 2, 12 ± 2, 38 ± 2, 145 ± 2

COCPO/C(N)=N\O < COCPOC(=N)NO < COC[P-]O/C(N)=[NH+]/O
0, 9 ± 3, 108 ± 3

CC(=O)OC(C)CS < CC(=O)SCC(C)O < C[C@H]1CS[C@](C)(O)O1 < C=C(O)OC(C)CS
0, 15 ± 2, 24 ± 2, 110 ± 2